Calculated relative energies of isomers, kcal/mol (gas phase, electronic energies; best shapes found; ±0.6 kcal/mol)

CCOC(=S)C(C)SC < CCOC(C)C(=S)SC < CCO[C@@]1(C)S[C@H]1SC ≈ CCOC(SC)C(C)=S < C=C(OCC)C(S)SC < CCO/C(C)=C(/S)SC
0.0, 4.2, 13.5, 13.5, 15.9, 17.1

O=CCCC(=O)C=O < O=C1CC[C@H]2O[C@@H]1O2 < OC1=CC[C@H]2O[C@@H]1O2
0.0, 13.5, 26.8